Easiest reactions found, calculated (gas phase, no zero-point energy; reactants and products apart; from a machine-learned potential)

Start: CNC(C)(C)C(C)C=O
  C/C=C\O.CN=C(C)C   Ea = 38 ± 1 kcal/mol, reaction energy +22 ± 1 kcal/mol
  C[C@H]1[C@H](O)N(C)C1(C)C   Ea = 43 ± 1 kcal/mol, reaction energy +4 ± 1 kcal/mol
  C.CN/C(C)=C(/C)C=O   Ea = 83 ± 1 kcal/mol, reaction energy +3 ± 1 kcal/mol  (loss of methane)


Start: CSN=C=O.OC1(Br)CS1
  CS/N=C1\OC(O)(Br)CS1   Ea = 34 ± 1 kcal/mol, reaction energy -25 ± 1 kcal/mol


Start: C/N=C\C(Cl)CCl
  C=N/C=C/CCl.Cl   Ea = 52 ± 1 kcal/mol, reaction energy +14 ± 1 kcal/mol  (loss of hydrogen chloride)
  C=N/C=C\CCl.Cl   Ea = 60 ± 1 kcal/mol, reaction energy +13 ± 1 kcal/mol  (loss of hydrogen chloride)
  CN[C]C(Cl)CCl   Ea = 79 ± 1 kcal/mol, reaction energy +24 ± 1 kcal/mol  ([1,2] hydrogen shift)


Start: C#C/C(=C\P)OC
  C=C=C(C=P)OC   Ea = 31 ± 1 kcal/mol, reaction energy -2 ± 1 kcal/mol  ([1,5] hydrogen shift)
  C#CC1(OC)CP1   Ea = 46 ± 1 kcal/mol, reaction energy +2 ± 1 kcal/mol
  C=C=C=CP.C=O   Ea = 56 ± 1 kcal/mol, reaction energy +20 ± 1 kcal/mol  (loss of formaldehyde)
  C#C[C-](CP)[O+]=C   Ea = 82 ± 2 kcal/mol, reaction energy +42 ± 1 kcal/mol  ([1,4] hydrogen shift)